Lowest calculated barriers found (electronic energies, gas phase; reactants and products apart; closed-shell steps only; from a machine-learned potential, ±0.8 kcal/mol)

Start: CN(/C=C/C(=O)O)CCO
1. C=CN(C)CCO.O=C=O; activation energy 58.5 kcal/mol, ΔE +2.0 kcal/mol  (loss of carbon dioxide)
2. C=CN(C)/C=C/C(=O)O.O; activation energy 74.2 kcal/mol, ΔE +7.1 kcal/mol  (loss of water)
3. CN1[C@H](C=C(O)O)[C@H]1CO; activation energy 75.9 kcal/mol, ΔE +38.0 kcal/mol
4. CN(C=C=C=O)CCO.O; activation energy 77.0 kcal/mol, ΔE +43.3 kcal/mol  (loss of water)
5. C=O.CN(C)/C=C/C(=O)O; activation energy 103.2 kcal/mol, ΔE +20.0 kcal/mol  (loss of formaldehyde)

Start: CC(C)CN(C)/C=C/C(N)=O
1. CC(C)CN(C)/C=C/C(=N)O; activation energy 45.1 kcal/mol, ΔE +10.6 kcal/mol  ([1,3] hydrogen shift)
2. CC(C)CN(C)C1CC(=O)N1; activation energy 64.6 kcal/mol, ΔE +13.8 kcal/mol
3. CC(C)CN1CC1/C=C(/N)O; activation energy 75.5 kcal/mol, ΔE +28.6 kcal/mol
4. C=C(C)C.CN/C=C/C(N)=O; activation energy 89.0 kcal/mol, ΔE +19.4 kcal/mol

Start: CC(=O)O/C=C/N(C)CCO
1. CC(=O)OCC1OCCN1C; activation energy 44.9 kcal/mol, ΔE -10.9 kcal/mol
2. C#CN(C)CCO.CC(=O)O; activation energy 63.5 kcal/mol, ΔE +30.6 kcal/mol  (loss of acetic acid)
3. CC(=O)OC1CN(C)CCO1; activation energy 71.2 kcal/mol, ΔE -15.9 kcal/mol
4. C=CN(C)/C=C/OC(C)=O.O; activation energy 73.9 kcal/mol, ΔE +9.6 kcal/mol  (loss of water)
5. C=C=O.CN(CC=O)CCO; activation energy 75.4 kcal/mol, ΔE +32.8 kcal/mol  (loss of ketene)
6. C=C(O)O/C=C/N(C)CCO; activation energy 79.0 kcal/mol, ΔE +27.2 kcal/mol  ([1,3] hydrogen shift)
7. C=O.CC(=O)O/C=C/N(C)C; activation energy 99.0 kcal/mol, ΔE +20.7 kcal/mol  (loss of formaldehyde)

Start: CN(C)/C=C/S(C)=O
1. [CH2-][S+](O)/C=C/N(C)C; activation energy 49.3 kcal/mol, ΔE +29.6 kcal/mol  ([1,3] hydrogen shift)
2. CN(C)/C=[C-]/[S+](C)O; activation energy 51.2 kcal/mol, ΔE +39.3 kcal/mol  ([1,3] hydrogen shift)
3. CN1CC1[CH-][S+](C)O; activation energy 72.1 kcal/mol, ΔE +38.6 kcal/mol

Start: O=CC1SC1=O.OC1(S)CN1
1. O=C[C@H]1S[C@@]1(O)O[C@]1(S)CN1; activation energy 41.4 kcal/mol, ΔE -12.1 kcal/mol  (addition)

Start: C=N/N=C(\N)C(C)N
1. C=C/C(N)=N/N=C.N; activation energy 79.3 kcal/mol, ΔE +18.9 kcal/mol  (loss of ammonia)